Computed barriers for different R in [R]NC(=S)NSC ([1,3] hydrogen shift) (gas phase, electronic energies; lowest routes found; ±0.03 eV)

R = methyl: CNC(=S)NSC → C/N=C(\[S-])[NH2+]SC

| R | barrier (eV) | reaction energy (eV) |
|---|---|---|
| 2-oxopropyl | 2.33 | 1.50 |
| 4-pyridyl | 2.09 | 1.38 |
| methyl | 2.23 | 1.55 |
| aminomethyl | 2.34 | 1.61 |
| H | 2.35 | 1.57 |